COC(=O)C=C=O with 10 partners: lowest calculated barriers found (electronic energies, gas phase; relative to separate molecules)

barrier and reaction energy in kcal/mol
methyl vinyl ether → COC1=CC(=O)C(OC)CO1   34.7 ± 0.5   -13.5 ± 0.4
boron trifluoride → COC(=O)C(B(F)F)C(=O)F   22.3 ± 0.8   8.8 ± 0.8
methylborane → C[BH-]1OC=CC(=O)[O+]1C   7.7 ± 0.6   -55.0 ± 0.7
vinyl alcohol → COC(=O)/C=C(\O)CC=O   12.2 ± 0.4   -32.9 ± 0.4
N,N-dimethylvinylamine → COC1=CC(=O)CC(N(C)C)O1   9.3 ± 0.8   -20.6 ± 0.8
formic acid → COC(=O)CC(=O)OC=O   16.9 ± 0.4   -17.8 ± 0.4
isoprene → C=CC1(C)CC(=O)C=C(OC)O1   23.2 ± 0.5   -17.3 ± 0.5
furan → COC(=O)[C@H]1C(=O)[C@@H]2C=C[C@H]1O2   31.8 ± 0.5   -7.3 ± 0.5
phosphine → COC(=O)/C=C(/[O-])[PH3+]   13.1 ± 0.6   9.8 ± 0.6
hydrogen cyanide → CO/C(O)=C/C(=O)C#N   26.1 ± 0.6   -14.6 ± 0.6